[R]COC(=O)OC with formonitrile oxide: computed barriers against R (gas phase, electronic energies; relative to separate molecules; lowest routes found; machine-learned potential, ±0.8 kcal/mol)

R = methoxy: C#[N+][O-].COCOC(=O)OC → CO/C=N\OC(=O)OCOC

barrier, kcal/mol
C#[N+][O-].COCOC(=O)OC → CO/C=N\OC(=O)OCOC: 39
C#[N+][O-].COC(=O)OCCCO → CO/C=N\OC(=O)OCCCO: 40
C#[N+][O-].COC(=O)OCCCl → CO/C=N\OC(=O)OCCCl: 40
C#[N+][O-].COC(=O)OC → CO/C=N\OC(=O)OC: 40
C#CCOC(=O)OC.C#[N+][O-] → C#CCOC(=O)O/N=C\OC: 41
C#[N+][O-].COC(=O)OCN → CO/C=N\OC(=O)OCN: 41
C#[N+][O-].COC(=O)OCC(C)=O → CO/C=N\OC(=O)OCC(C)=O: 42